Calculated barriers (electronic energies, gas phase; closed-shell steps only)

C=C=C=C1CC=CC1

| product | barrier (eV) | kind |
|---|---|---|
| C=C=C1[C@H]2C=CC[C@@H]12 | 2.62 ± 0.09 |  |

* * *

CC[Si](O)(S)CNC

| product | barrier (eV) | kind |
|---|---|---|
| CC[Si]([OH2+])([S-])CNC | 1.73 ± 0.02 | [1,3] hydrogen shift |
| CC[Si]([O-])(S)C[NH2+]C | 2.18 ± 0.02 |  |
| CC.CNC[Si](O)=S | 2.25 ± 0.02 | loss of ethane |
| CC[Si]([O-])([SH2+])CNC | 2.34 ± 0.03 | [1,3] hydrogen shift |
| CC[Si]([O-])(S)[NH+](C)C | 2.86 ± 0.02 |  |
| CC.CNC[Si](=O)S | 2.86 ± 0.02 | loss of ethane |

* * *

CN(P(C)CS)C(C)(O)CO

| product | barrier (eV) | kind |
|---|---|---|
| CN(C(C)(O)CO)[PH]1(C)CS1 | 1.48 ± 0.03 |  |
| CC(=O)CO.CNP(C)CS | 2.06 ± 0.03 |  |
| CN1P(C)OCC1(C)O.CS | 2.65 ± 0.03 | loss of methanethiol |
| C=C(O)CO.CNP(C)CS | 3.21 ± 0.03 |  |
| C.CN(C(=O)CO)P(C)CS | 3.81 ± 0.03 | loss of methane |